Easiest reactions found, calculated (gas phase, electronic energies; relative to separate molecules; ±0.04 eV)

Reactions of C=[O+][O-].CS(=O)(=O)C1C=CCC1

| product | reaction energy (eV) | barrier (eV) | kind |
|---|---|---|---|
| CS(=O)(=O)[C@@H]1CC[C@@H]2OOC[C@@H]21 | -2.86 | -0.13 | [3+2] cycloaddition |
| CS(=O)(=O)[C@@H]1CC[C@H]2OOC[C@@H]12 | -2.95 | -0.10 | [3+2] cycloaddition |
| CS1(=O)(C2C=CCC2)OCOO1 | -0.21 | 0.36 | [3+2] cycloaddition |
| CS(=O)(=O)[C@@H]1C=C[C@@H](COO)C1 | -2.31 | 1.14 | addition |